Loss of hydrogen fluoride: 6 computed examples (gas phase, electronic energies; closed-shell steps only; ±0.7 kcal/mol)

barrier in kcal/mol
- CN1CCCC1(O)F → CN1CCC=C1O.F: 34.3
- Nc1ccc(C(NF)C(=O)O)cc1 → F.N=C(C(=O)O)c1ccc(N)cc1: 51.1
- CCNC(N)(O)C#CCOF → CCNC(N)(O)C#CC=O.F: 40.4
- C[C@@H](P)C(C)(C)[C@@H](O)F → CC(P)C(C)(C)C=O.F: 43.7
- NC(=O)NC(CF)C(=O)O → C=C(NC(N)=O)C(=O)O.F: 63.6
- CSNC(C(=O)O)C(F)(F)F → CSNC(C(=O)O)=C(F)F.F: 73.1